Computed activation energies (gas phase, no zero-point energy; relative to separate molecules; machine-learned potential, ±1 kcal/mol)

O=[N+:2]([O-])[O:1]CCc1ccccc1.[BrH:3]>>O=[N+:2]([O-])[Br:3].c1ccc(CC[OH:1])cc1
broken O1-N2, Br3-H4; formed O1-H4, N2-Br3
barrier 22.0 kcal/mol

O=[N+:1](OCCc1ccccc1)[O-:2].[BrH:3]>>[O-][N+:1](OCCc1ccccc1)([OH:2])[Br:3]
broken Br3-H4; formed N1-Br3, O2-H4
barrier 30.2 kcal/mol

[BrH:3].c1ccc(CCO[N+](=[O:1])[O-:2])cc1>>c1ccc(CCON([O:1][Br:3])[OH:2])cc1
broken Br3-H4; formed O1-Br3, O2-H4
barrier 31.1 kcal/mol

O=[N+]([O-])OCC[c:1]1cccc[cH:2]1.[BrH:3]>>O=[N+]([O-])OCC[C:1]1([Br:3])C=CC=C[CH2:2]1
broken Br3-H4; formed C1-Br3, C2-H4
barrier 42.1 kcal/mol

O=[N+]([O-])OCCc1cc[cH:2][cH:1]c1.[BrH:3]>>O=[N+]([O-])OCCC1=C[CH2:1][CH:2]([Br:3])C=C1
broken Br3-H4; formed C1-H4, C2-Br3
barrier 44.5 kcal/mol